Loss of ethylene, calculated (gas phase, electronic energies; products apart; closed-shell steps only; ±0.6 kcal/mol)

barrier, reaction energy in kcal/mol
C=C(N)C(=O)OCC>>C=C.C=C(N)C(=O)O  53.2  18.4
CC#CC(C#N)CC>>C=C.CC#CC=C=N  68.0  49.3
CCC1N=C(OC)NCC1=S>>C=C.COC1N=CC(=S)CN1  70.1  43.9
CCOC(=O)C(CC)=C(C)C>>C=C.CCC(C(=O)O)=C(C)C  71.5  18.0
C=COC(C)([SiH3])COCC>>C=C.C=COC(C)([SiH3])CO  73.0  20.0
CCN(C)C=C=O>>C/N=C\C=O.C=C  57.8  16.0